Calculated reactions, lowest barriers found (gas phase, electronic energies; reactants and products apart; closed-shell steps only; machine-learned potential)

reaction, barrier, reaction energy (kcal/mol)
CSCCOCC(=N)S>>CSCCOCC(N)=S  28.1 ± 0.6  -12.3 ± 0.6
CSCCOCC(=N)S>>C=CSC.N=C(S)CO  69.7 ± 0.6  14.1 ± 0.6
CSCCOCC(=N)S>>COCCSC.N#CS  98.9 ± 0.6  15.9 ± 0.6
C[C@H]1[C@H](CN)[SiH2]C[C@@H]1N>>C[SiH2]C(CN)/C(C)=C/N  83.0 ± 2.1  10.0 ± 0.6
C#C[C@@H](SSN)[C@H](C)CC>>C/C=C\C.C=C=CSSN  61.1 ± 0.7  21.9 ± 0.7
C#C[C@@H](SSN)[C@H](C)CC>>C=C=CSSN.C=CCC  64.0 ± 0.7  23.4 ± 0.7
C#C[C@@H](SSN)[C@H](C)CC>>C=C1CC[C@@H](C)[C@@H]1SSN  74.1 ± 0.8  -32.9 ± 0.7
C#C[C@@H](SSN)[C@H](C)CC>>CC1C[C-]2C(C1C)[S+]2SN  79.2 ± 0.7  27.6 ± 0.7
C=CNN.CN1C(=O)C1=S>>CN1C(=O)C1(S)C/C=N/N  11.2 ± 0.7  -27.0 ± 0.7
C=CNN.CN1C(=O)C1=S>>C/N=C1/[C]SCC(NN)O1  32.5 ± 0.8  1.4 ± 0.7
C/C(N)=C/C(C)=C(/F)C(C)C>>CC(=N)/C=C(/C)C(F)C(C)C  32.6 ± 0.8  0.7 ± 0.8
C/C(N)=C/C(C)=C(/F)C(C)C>>CC(=N)/C=C(\C)C(F)C(C)C  62.8 ± 0.8  1.4 ± 0.8
CC[C@@H](C)[C@H](F)CO>>CC/C(C)=C\CO.F  63.9 ± 0.6  14.3 ± 0.6
CC[C@@H](C)[C@H](F)CO>>CCC(C)/C=C\O.F  64.3 ± 0.6  10.9 ± 0.6
CC[C@@H](C)[C@H](F)CO>>C=C(F)C(C)CC.O  78.2 ± 0.6  10.2 ± 0.6
CC[C@@H](C)[C@H](F)CO>>C/C=C(\F)CO.CC  95.4 ± 2.1  22.6 ± 0.6